Loss of water, calculated (gas phase, no zero-point energy; products apart; closed-shell steps only; machine-learned potential, ±1.8 kJ/mol)

barrier, reaction energy in kJ/mol
CC(P)(S)C(=O)O → CC1(P)SC1=O.O: 206, 128
CC1(O)CC(=C=O)C1 → C=C1CC(=C=O)C1.O: 317, 82
CCCC(CO)CCC → C=C(CCC)CCC.O: 304, 37
CS[C@@H](CN)C[C@H](C)O → C/C=C/C(CN)SC.O: 303, 68
CO[C@@]1(P)C[C@H]1O → COC1(P)C=C1.O: 315, 146
C=C[C@@H](O)[C@@H](CC)OC → C=C=CC(CC)OC.O: 337, 95